Computed activation energies (gas phase, no zero-point energy; closed-shell steps only; machine-learned potential, ±0.6 kcal/mol)

C[C@H]1CC[C@H]1C(=N)N
1. C[C@H]1CC[C@H]1C#N.N; barrier 65.5 kcal/mol
2. CC1CCC1=C(N)N; barrier 67.9 kcal/mol
3. CC1CCC1=C=N.N; barrier 82.8 kcal/mol
4. C=CCCCC(=N)N; barrier 88.8 kcal/mol
5. CC1CCC1.N=C=N; barrier 97.7 kcal/mol
6. CC1CCC1.N#CN; barrier 109.7 kcal/mol

* * *

CCC(=N)C(=O)OC
1. CCC1=NC1(O)OC; barrier 64.5 kcal/mol
2. CCC#N.CO.[C-]#[O+]; barrier 65.6 kcal/mol
3. C/C=C(\N)C(=O)OC; barrier 74.5 kcal/mol
4. C=O.CCC(N)=C=O; barrier 75.1 kcal/mol
5. CO/C(O)=C1\NC1C; barrier 88.2 kcal/mol